Calculated relative energies of isomers, kJ/mol (gas phase, electronic energies; best shapes found)

| isomer | energy |
|---|---|
| O=CCNC(=S)C1CN1 | 0 |
| N=C(SCC=O)C1CN1 | 42 ± 3 |
| C=CONC(=S)C1CN1 | 222 ± 3 |
| CC1ON/C(=C2/CN2)S1 | 263 ± 3 |

| isomer | energy |
|---|---|
| CO[C@@H]1N2CCC(=O)[C@@]12C | 0 |
| CO[C@@H]1N2CCC(=O)[C@]12C | 4 ± 3 |
| COC1C(C)=C2CCN1O2 | 324 ± 3 |

| isomer | energy |
|---|---|
| C/C=C(C)\C(C)=C\C | 0 |
| CC1=C(C)[C@H](C)[C@@H]1C | 15 ± 1 |
| C=C=C(C)C(C)CC | 57 ± 1 |

| isomer | energy |
|---|---|
| C/N=C1\C(=O)CCN1CBr | 0 |
| C=CN(CBr)/C(C=O)=N/C | 116 ± 3 |
| C=CN(CBr)/C(=C/O)N=C | 127 ± 3 |
| C=CN(CBr)C1(N=C)CO1 | 197 ± 3 |
| CN=C=COC/C=N/CBr | 233 ± 3 |

| isomer | energy |
|---|---|
| OC(=[OH+])CCl | 0 |
| OCC(=[OH+])Cl | 76 ± 2 |
| O=C([OH2+])CCl | 94 ± 1 |
| O/C([OH2+])=C\Cl | 185 ± 1 |

| isomer | energy |
|---|---|
| CSC(=C=O)C=O | 0 |
| CC(=S)C(O)=C=O | 26 ± 2 |
| CSC1=C(O)C1=O | 112 ± 2 |
| C/[S+]=C\C([O-])=C=O | 118 ± 2 |
| COC1=C(O)C1=S | 179 ± 2 |